[1,2] hydrogen shift, calculated (electronic energies, gas phase; closed-shell steps only; ±0.6 kcal/mol)

(reaction energy; kcal/mol)
- S=C1CCN=N/C1=N/S → S=C1C[CH-][NH+]=N/C1=N/S: 6.4
- CN1[C]C=CC1 → C[NH+]1[C-]=CC=C1: 25.9
- C[C@@H](N)[C@H](CF)NO → C[C@@H](N)[C@H](CF)[NH2+][O-]: 18.5
- N/C=C/C=C=O → [NH2+]=CC=C=C[O-]: 40.7
- C[C@@H]1C[C@H]2ON=CC(Br)=C12 → C[C@@H]1C[C@H]2ON[C]C(Br)=C12: 32.0
- CC1CC2=N[SiH2]CC2=CN1 → CC1CC2=C(C=[NH+]1)C[SiH-]N2: 27.3